Calculated reactions (electronic energies, gas phase; products apart; ±1.4 kJ/mol)

reactant: CC(=O)[C:1]1([OH:2])C(=[O:4])[O:3]1
product: CC(=O)[C:1](C(=[O:3])[OH:4])=[O:2]
bonds: broken C1–O3, O2–H5; formed O4–H5
reaction energy: -87 kJ/mol
barrier: 61 kJ/mol

reactant: CC(=O)[C:1]1(O)[O:2][C:3]1=O
product: CC(=O)[C:1](O)=[O:2].[O+]#[C-:3]
bonds: broken C1–C3, O2–C3
reaction energy: -110 kJ/mol
barrier: 104 kJ/mol